[R]c1ccccn1 with methanethiol (addition): calculated barriers for 6 substituents R (gas phase, electronic energies; relative to separate molecules; closed-shell steps only; lowest routes found; ±0.7 kcal/mol)

R = hydroxy: CS.Oc1ccccn1 → OC1=NC(CS)C=CC1

| R | barrier relative to R = H (kcal/mol) | reaction energy (kcal/mol) |
|---|---|---|
| carbamoyl | +1.3 | +7.9 |
| H | 0.0 | +8.1 |
| chloromethyl | -0.2 | +5.8 |
| hydroxy | -0.2 | +3.5 |
| ethyl | -0.8 | +6.8 |
| acetoxy | -0.2 | +4.0 |
(R = H: 69.7 kcal/mol)